[R]C=C=O with acetate (addition): computed barriers for 5 substituents R (electronic energies, gas phase; relative to the pair in contact; lowest routes found; machine-learned potential, ±2 kJ/mol)

R = tert-butyl: CC(=O)[O-].CC(C)(C)C=C=O → CC(=O)OC([C-]=O)C(C)(C)C

barrier, reaction energy (kJ/mol)
R = ethyl, 177, 150
R = hydroxymethyl, 201, 169
R = tert-butyl, 190, 161
R = fluoromethyl, 182, 155
R = allyl, 170, 135